Calculated reactions, lowest barriers found (gas phase, no zero-point energy; products apart; closed-shell steps only)

reactant: C=C1CNCN(CO)C1=C
product: C=C1CNCN=C1C.C=O
barrier: 128 ± 3 kJ/mol
reaction energy: +47 ± 3 kJ/mol

reactant: C=C1CNCN(CO)C1=C
product: C=C1CNCNC1=C.C=O
barrier: 199 ± 3 kJ/mol
reaction energy: +82 ± 3 kJ/mol

reactant: C=C1CNCN(CO)C1=C
product: C=NCC(=C)/C(C)=N/CO
barrier: 241 ± 3 kJ/mol
reaction energy: +40 ± 3 kJ/mol

reactant: C=C1CNCN(CO)C1=C
product: C=NCC(=C)C(=C)NCO
barrier: 284 ± 3 kJ/mol
reaction energy: +48 ± 3 kJ/mol

reactant: C=C1CNCN(CO)C1=C
product: C=CC(=C)N(CO)CN=C
barrier: 325 ± 9 kJ/mol
reaction energy: +82 ± 3 kJ/mol

reactant: C=C1CNCN(CO)C1=C
product: CC12CC1=CNCN2CO
barrier: 566 ± 9 kJ/mol
reaction energy: +123 ± 3 kJ/mol

reactant: C[Si](C)(C)NC(N)=S
product: C[Si](C)(C)SC(=N)N
barrier: 91 ± 2 kJ/mol
reaction energy: +51 ± 2 kJ/mol

reactant: C[Si](C)(C)NC(N)=S
product: C[Si](C)(C)NC(=N)S
barrier: 163 ± 2 kJ/mol
reaction energy: +53 ± 2 kJ/mol

reactant: C[Si](C)(C)NC(N)=S
product: C[Si](C)(C)/N=C(\N)S
barrier: 163 ± 2 kJ/mol
reaction energy: +68 ± 2 kJ/mol

reactant: C[Si](C)(C)NC(N)=S
product: C[Si](C)(C)N=C=S.N
barrier: 205 ± 2 kJ/mol
reaction energy: +31 ± 2 kJ/mol

reactant: C[Si](C)(C)NC(N)=S
product: C[Si](C)(C)[NH2+]C(=N)[S-]
barrier: 211 ± 2 kJ/mol
reaction energy: +122 ± 2 kJ/mol

reactant: O=C=C1C(=O)C[C@@H]2O[C@]12S
product: O=C=C1C(=O)CC(O)C1=S
barrier: 125 ± 3 kJ/mol
reaction energy: -95 ± 3 kJ/mol

reactant: O=C=C1C(=O)C[C@@H]2O[C@]12S
product: O=C=C1C(=O)CC(S)C1=O
barrier: 193 ± 3 kJ/mol
reaction energy: -127 ± 3 kJ/mol

reactant: O=C=C1C(=O)C[C@@H]2O[C@]12S
product: O=C1C[C@@H]2O[C@@]23SC(=O)[C@H]13
barrier: 230 ± 3 kJ/mol
reaction energy: +55 ± 3 kJ/mol

reactant: O=C=C1C(=O)C[C@@H]2O[C@]12S
product: O=C=C1C(=O)C=CC1(O)S
barrier: 250 ± 3 kJ/mol
reaction energy: -55 ± 3 kJ/mol

reactant: O=C=C1C(=O)C[C@@H]2O[C@]12S
product: O=C(C#CO)CC1OC1=S
barrier: 254 ± 3 kJ/mol
reaction energy: +202 ± 3 kJ/mol

reactant: O=C=C1C(=O)C[C@@H]2O[C@]12S
product: O=C=C1C(=O)CCOC1=S
barrier: 259 ± 3 kJ/mol
reaction energy: -90 ± 3 kJ/mol

reactant: ONC(=S)Nc1ccco1
product: [O-]NC(=S)/[NH+]=C1\CC=CO1
barrier: 128 ± 3 kJ/mol
reaction energy: +108 ± 3 kJ/mol

reactant: ONC(=S)Nc1ccco1
product: O/N=C(/S)Nc1ccco1
barrier: 158 ± 3 kJ/mol
reaction energy: +45 ± 3 kJ/mol

reactant: ONC(=S)Nc1ccco1
product: ON/C(S)=N\c1ccco1
barrier: 164 ± 3 kJ/mol
reaction energy: +56 ± 3 kJ/mol

reactant: ONC(=S)Nc1ccco1
product: O/N=C(\[S-])[NH2+]c1ccco1
barrier: 191 ± 3 kJ/mol
reaction energy: +109 ± 3 kJ/mol

reactant: ONC(=S)Nc1ccco1
product: ONC(=S)/N=C1/CC=CO1
barrier: 335 ± 3 kJ/mol
reaction energy: +32 ± 3 kJ/mol

reactant: C[C@@]1(N)N[C@H]1C#N
product: C/C(N)=[NH+]\[CH-]C#N
barrier: 123 ± 2 kJ/mol
reaction energy: +54 ± 2 kJ/mol

reactant: C[C@@]1(N)N[C@H]1C#N
product: CC(=N)C(N)C#N
barrier: 177 ± 2 kJ/mol
reaction energy: -55 ± 2 kJ/mol

reactant: C[C@@]1(N)N[C@H]1C#N
product: CC1=NC1C#N.N
barrier: 235 ± 2 kJ/mol
reaction energy: +89 ± 2 kJ/mol

reactant: C[C@@]1(N)N[C@H]1C#N
product: C[C@]1(N)[C@@H]2C(=N)N21
barrier: 397 ± 2 kJ/mol
reaction energy: +136 ± 2 kJ/mol

reactant: CC1=C(CC[SiH3])C=NC1
product: CC1C=NC=C1CC[SiH3]
barrier: 129 ± 3 kJ/mol
reaction energy: +20 ± 3 kJ/mol

reactant: CC1=C(CC[SiH3])C=NC1
product: Cc1c[nH]cc1CC[SiH3]
barrier: 151 ± 3 kJ/mol
reaction energy: -49 ± 3 kJ/mol

reactant: CC1=C(CC[SiH3])C=NC1
product: CC1CN2C=C1CC[SiH2]2
barrier: 245 ± 3 kJ/mol
reaction energy: +96 ± 3 kJ/mol

reactant: CC1=C(CC[SiH3])C=NC1
product: C=C1C=NCC1=C.C[SiH3]
barrier: 321 ± 9 kJ/mol
reaction energy: +103 ± 3 kJ/mol

reactant: CC1=C(CC[SiH3])C=NC1
product: C=C1CNC=C1CC[SiH3]
barrier: 381 ± 3 kJ/mol
reaction energy: +35 ± 3 kJ/mol

reactant: CCC(OC)P(C)OC
product: C=O.CCCP(C)OC
barrier: 350 ± 9 kJ/mol
reaction energy: +33 ± 3 kJ/mol

reactant: CCC(OC)P(C)OC
product: C=O.CCC(OC)PC
barrier: 358 ± 3 kJ/mol
reaction energy: +127 ± 3 kJ/mol

reactant: C#CC(O)(C(=N)S)C(=S)CC
product: C=C=C(O)C(=S)CC.N=C=S
barrier: 158 ± 3 kJ/mol
reaction energy: -26 ± 3 kJ/mol

reactant: C#CC(O)(C(=N)S)C(=S)CC
product: CCC(=S)C12[OH+][C-]1CSC2=N
barrier: 229 ± 3 kJ/mol
reaction energy: +125 ± 3 kJ/mol

reactant: C#CC(O)(C(=N)S)C(=S)CC
product: CC[C-]1[S+]=C2CSC(=N)C21O
barrier: 231 ± 9 kJ/mol
reaction energy: +29 ± 3 kJ/mol

reactant: C#CC(O)(C(=N)S)C(=S)CC
product: C#CC(O)(C#N)C(=S)CC.S
barrier: 275 ± 3 kJ/mol
reaction energy: +54 ± 3 kJ/mol

reactant: C#CC(O)(C(=N)S)C(=S)CC
product: CC[C-]1[S+]=C2CN=C(S)C21O
barrier: 306 ± 3 kJ/mol
reaction energy: +70 ± 3 kJ/mol

reactant: CC(C)(C)NC(=S)Nc1ccc(N)cc1
product: CC(C)(C)N/C(S)=N\c1ccc(N)cc1
barrier: 176 ± 4 kJ/mol
reaction energy: +75 ± 4 kJ/mol

reactant: CC(C)(C)NC(=S)Nc1ccc(N)cc1
product: C=C(C)C.N=C(S)Nc1ccc(N)cc1
barrier: 246 ± 4 kJ/mol
reaction energy: +139 ± 4 kJ/mol

reactant: CC(C)(F)[C@@H]1C(=O)CC[C@H]1Cl
product: CC(C)(F)C1=CCCC1=O.Cl
barrier: 218 ± 3 kJ/mol
reaction energy: +45 ± 3 kJ/mol

reactant: CC(C)(F)[C@@H]1C(=O)CC[C@H]1Cl
product: CC(C)=C1C(=O)CCC1Cl.F
barrier: 235 ± 3 kJ/mol
reaction energy: +51 ± 3 kJ/mol

reactant: CC(C)(F)[C@@H]1C(=O)CC[C@H]1Cl
product: C=C(C)[C@@H]1C(=O)CC[C@H]1Cl.F
barrier: 266 ± 3 kJ/mol
reaction energy: +74 ± 3 kJ/mol

reactant: CC(C)(F)[C@@H]1C(=O)CC[C@H]1Cl
product: CC(C)(F)[C@@H]1C(O)=CC[C@H]1Cl
barrier: 317 ± 3 kJ/mol
reaction energy: +38 ± 3 kJ/mol

reactant: CC(C)(F)[C@@H]1C(=O)CC[C@H]1Cl
product: CC(C)(F)C1=C(O)CCC1Cl
barrier: 323 ± 3 kJ/mol
reaction energy: +21 ± 3 kJ/mol

reactant: CC(C)(F)[C@@H]1C(=O)CC[C@H]1Cl
product: CCC(Cl)C(=C=O)C(C)(C)F
barrier: 361 ± 3 kJ/mol
reaction energy: +89 ± 3 kJ/mol

reactant: CC(C)(F)[C@@H]1C(=O)CC[C@H]1Cl
product: CC(C)(F)CC(Cl)CC=C=O
barrier: 366 ± 3 kJ/mol
reaction energy: +96 ± 3 kJ/mol

reactant: CC(C)(F)[C@@H]1C(=O)CC[C@H]1Cl
product: C=C[C@@H](Cl)[C@@H](C=O)C(C)(C)F
barrier: 405 ± 9 kJ/mol
reaction energy: +116 ± 3 kJ/mol

reactant: CC(C)(F)[C@@H]1C(=O)CC[C@H]1Cl
product: C=C(O)C(C(=C)Cl)C(C)(C)F
barrier: 418 ± 9 kJ/mol
reaction energy: +134 ± 3 kJ/mol

reactant: NC(=S)NC1CO1
product: N=C(N)SCC=O
barrier: 112 ± 2 kJ/mol
reaction energy: -45 ± 2 kJ/mol

reactant: NC(=S)NC1CO1
product: N/C(S)=N\C1CO1
barrier: 152 ± 2 kJ/mol
reaction energy: +49 ± 2 kJ/mol

reactant: NC(=S)NC1CO1
product: N=C(S)NC1CO1
barrier: 173 ± 2 kJ/mol
reaction energy: +62 ± 2 kJ/mol

reactant: NC(=S)NC1CO1
product: NC(=S)/N=C/CO
barrier: 174 ± 2 kJ/mol
reaction energy: -44 ± 2 kJ/mol

reactant: NC(=S)NC1CO1
product: [NH3+]/C([S-])=N/C1CO1
barrier: 199 ± 2 kJ/mol
reaction energy: +118 ± 2 kJ/mol

reactant: NC(=S)NC1CO1
product: NC(=S)NCC=O
barrier: 206 ± 2 kJ/mol
reaction energy: -89 ± 2 kJ/mol

reactant: NC(=S)NC1CO1
product: NC(=S)/N=C\CO
barrier: 207 ± 2 kJ/mol
reaction energy: -34 ± 2 kJ/mol

reactant: NC(=S)NC1CO1
product: N=C([S-])[NH2+]C1CO1
barrier: 210 ± 2 kJ/mol
reaction energy: +127 ± 2 kJ/mol

reactant: NC(=S)NC1CO1
product: CC(=O)NC(N)=S
barrier: 247 ± 9 kJ/mol
reaction energy: -183 ± 2 kJ/mol

reactant: NC(=S)NC1CO1
product: N=CCOC(N)=S
barrier: 307 ± 2 kJ/mol
reaction energy: -33 ± 2 kJ/mol

reactant: C=C(C(N)=C=N)C(C)N
product: C/C(=C(/N)C#N)C(C)N
barrier: 140 ± 3 kJ/mol
reaction energy: -139 ± 3 kJ/mol

reactant: C=C(C(N)=C=N)C(C)N
product: CC(N)C1=C(N)[C]NC1
barrier: 140 ± 3 kJ/mol
reaction energy: +1 ± 3 kJ/mol

reactant: C=C(C(N)=C=N)C(C)N
product: C/C(=C(\[NH-])C#[NH+])C(C)N
barrier: 261 ± 3 kJ/mol
reaction energy: +158 ± 9 kJ/mol

reactant: C=C(C(N)=C=N)C(C)N
product: C=C([C@@H](C)N)[C@]1(N)C=N1
barrier: 271 ± 3 kJ/mol
reaction energy: +53 ± 3 kJ/mol

reactant: C=C(C(N)=C=N)C(C)N
product: C=C(C(=N)C=N)C(C)N
barrier: 312 ± 3 kJ/mol
reaction energy: -47 ± 3 kJ/mol

reactant: C=C(C(N)=C=N)C(C)N
product: C=CC(N)=C=N.CC=N
barrier: 427 ± 3 kJ/mol
reaction energy: +83 ± 3 kJ/mol